Lowest calculated barriers found (gas phase, electronic energies; products apart; ±0.6 kcal/mol)

reaction, barrier, reaction energy (kcal/mol)
C[Si](C)(Cl)CC(F)F -> C=CF.C[Si](C)(F)Cl | 44.0 | -12.2
C[Si](C)(Cl)CC(F)F -> C[Si](C)(Cl)/C=C/F.F | 63.5 | 20.8
C[Si](C)(Cl)CC(F)F -> C=[Si](C)CC(F)F.Cl | 81.6 | 81.3
C[Si](C)(Cl)CC(F)F -> C[Si]1(C)CC1(F)F.Cl | 89.3 | 78.9
C[Si](C)(Cl)CC(F)F -> C.C/[Si](Cl)=C\C(F)F | 91.0 | 54.9
C[Si](C)(Cl)CC(F)F -> C[Si](C)(Cl)C(F)CF | 93.7 | 15.6
C[Si](C)(Cl)CC(F)F -> C[SiH](CCl)CC(F)F | 101.4 | 44.9
C[Si](C)(Cl)CC(F)F -> C[SiH](C)C(Cl)C(F)F | 103.9 | 45.2
CSCC1(Br)CSCO1 -> Br.CSCC1=CSCO1 | 34.9 | 20.1
CSCC1(Br)CSCO1 -> CS/C=C(\Br)CSCO | 75.9 | 10.7
CSCC1(Br)CSCO1 -> CSC/C(Br)=C\SCO | 80.2 | 15.0
CO[SiH](C)OCO -> C=O.CO[SiH](C)O | 38.8 | 14.3
CO[SiH](C)OCO -> CO[SiH2]C.O=CO | 65.6 | 33.7
CO[SiH](C)OCO -> C=O.C[SiH2]OCO | 82.4 | 56.2
CO[SiH](C)OCO -> C.C[Si](=O)OCO | 84.4 | 10.1